Computed activation energies (gas phase, electronic energies; closed-shell steps only; from a machine-learned potential)

**C[C@@H](N)N(C#N)[C@@H](C)N**
1. CC(N)NC#N.CC=N; barrier 1.93 ± 0.03 eV
2. C.CC(N)N(C#N)C=N; barrier 3.94 ± 0.09 eV  (loss of methane)

**C/N=C1/C(CO)=NSC1C**
1. C/N=C1\[C@@H](C)SN[C@]12CO2; barrier 2.59 ± 0.03 eV
2. C=NC(=C/C)/C(CO)=N\S; barrier 3.29 ± 0.09 eV

**CC1=CC(C)(C(N)=O)BC1**
1. C[C@@]12CB[C@@](C)(C1)C(=O)N2; barrier 3.10 ± 0.03 eV
2. CC1=CC(C)BC1.N=C=O; barrier 3.40 ± 0.03 eV  (loss of isocyanic acid)